Lowest calculated barriers found (electronic energies, gas phase; closed-shell steps only; ±0.7 kcal/mol)

FC(F)(F)O[C@H]1[C@@H]2[C@@H](F)[C@@H]12
1. F[C@H]1C=C[C@H]1OC(F)(F)F; Ea = 59.4 kcal/mol; ΔE -14.1 kcal/mol